Easiest reactions found, calculated (gas phase, no zero-point energy; products apart)

reactant: CC(=C=S)[C@@H]1C[C@@H]1Br
product: CC1=CC(Br)CC1=S
barrier: 45.1 ± 2.1 kcal/mol
reaction energy: -39.1 ± 0.6 kcal/mol

reactant: CC(=C=S)[C@@H]1C[C@@H]1Br
product: CC(=C=S)/C=C(/C)Br
barrier: 67.0 ± 0.6 kcal/mol
reaction energy: -11.1 ± 0.6 kcal/mol

reactant: CC(=C=S)[C@@H]1C[C@@H]1Br
product: C=C(CBr)C(C)=C=S
barrier: 72.4 ± 2.1 kcal/mol
reaction energy: -12.4 ± 0.6 kcal/mol

reactant: CC(=C=S)[C@@H]1C[C@@H]1Br
product: Br.CC(=C=S)C1C=C1
barrier: 79.5 ± 0.6 kcal/mol
reaction energy: 44.4 ± 0.6 kcal/mol